Loss of nitrogen, calculated (electronic energies, gas phase; products apart; closed-shell steps only; machine-learned potential)

(barrier, reaction energy; kcal/mol)
C=C(CN=N)C(=O)CCC → C=C(C)C(=O)CCC.N#N: 12.2 ± 0.7, -56.6 ± 0.7
CS(=O)(=O)Cc1cccc(C(=O)N=[N+]=[N-])c1 → CS(=O)(=O)Cc1cccc(N=C=O)c1.N#N: 31.6 ± 1.1, -53.1 ± 1.1
[N-]=[N+]=NC(=O)c1cccc(CO)c1 → N#N.O=C=Nc1cccc(CO)c1: 31.6 ± 0.9, -52.6 ± 0.9
COC(=O)Cc1cccc(C(=O)N=[N+]=[N-])c1 → COC(=O)Cc1cccc(N=C=O)c1.N#N: 31.7 ± 1.1, -53.0 ± 1.1
Cc1cccc(C(=O)N=[N+]=[N-])c1 → Cc1cccc(N=C=O)c1.N#N: 31.7 ± 0.8, -51.6 ± 0.8
CC(C)Cc1cccc(C(=O)N=[N+]=[N-])c1 → CC(C)Cc1cccc(N=C=O)c1.N#N: 31.7 ± 1.1, -53.1 ± 1.1
CCCc1cccc(C(=O)N=[N+]=[N-])c1 → CCCc1cccc(N=C=O)c1.N#N: 31.8 ± 1.0, -53.0 ± 1.0
N=NC1=C2C(S)=CC2C=N1 → N#N.SC1=CC2C=[NH+][C-]=C12: 37.4 ± 0.8, -6.2 ± 0.7
O/N=c1\ccnns1 → N#N.O/N=C1\C=CS1: 39.9 ± 2.1, -32.1 ± 0.6
N=NC1=C2C(S)=CC2C=N1 → N#N.SC1=CC2CN=C=C12: 59.4 ± 0.7, 4.6 ± 2.1
CC(C)=CN=N → C=C(C)C.N#N: 77.8 ± 0.5, -49.0 ± 0.4